Computed reactions and their energies (electronic energies, gas phase; reactants and products apart; closed-shell steps only)

# Cl.N#Cc1ccc(C2C=CCC2)cc1

| product | reaction energy (kJ/mol) | kind |
|---|---|---|
| N#Cc1ccc([C@@H]2CC[C@@H](Cl)C2)cc1 | -75 ± 4 | addition |

* * *

# CCC1=C([SiH3])NC(=N)C1

| product | reaction energy (kJ/mol) | kind |
|---|---|---|
| CCC1=C([SiH3])N=C(N)C1 | -7 ± 3 | [1,3] hydrogen shift |
| CC/C(=C/C=N)C(=N)[SiH3] | 103 ± 3 |  |
| CCC1([SiH3])C=NC(=N)C1 | 15 ± 3 |  |
| CC/C(C)=C(\[SiH3])NC#N | 67 ± 3 |  |

* * *

# C=C(C)NC(C)([SiH3])CC

| product | reaction energy (kJ/mol) | kind |
|---|---|---|
| C=C(C)N.C=C([SiH3])CC | 59 ± 3 |  |
| C[C@@H]1C[C@H](C)N[C@]1(C)[SiH3] | -59 ± 3 |  |

* * *

# NC=C1COC1.O=NCC#CP

| product | reaction energy (kJ/mol) | kind |
|---|---|---|
| N=CC1(N(O)CC#CP)COC1 | -117 ± 4 | addition |
| NCC1(C(=C=P)CN=O)COC1 | -119 ± 4 | addition |

* * *

# N=COC[SiH2]N

| product | reaction energy (kJ/mol) | kind |
|---|---|---|
| N[SiH]1COCN1 | -91 ± 2 |  |
| NC1N[SiH2]CO1 | 1 ± 2 |  |
| C#N.N[SiH2]CO | 64 ± 2 | loss of hydrogen cyanide |
| C#N.CO[SiH2]N | -60 ± 2 | loss of hydrogen cyanide |
| C=N.N[SiH]1CO1 | 65 ± 2 |  |

* * *

# CCO.NC(=O)C1C=CCC1

| product | reaction energy (kJ/mol) | kind |
|---|---|---|
| CCO[C@@H]1CCC[C@H]1C(N)=O | -71 ± 3 | addition |
| CC[C@@H]1[C@@H](C(N)=O)CC[C@@H]1O | -109 ± 3 |  |